Calculated reactions, lowest barriers found (electronic energies, gas phase; reactants and products apart; closed-shell steps only; machine-learned potential)

Start: C=NC(=S)C(C)(N)C(=C)Cl
  C/C(N)=C(\Cl)CCN=C=S   barrier 25 ± 1 kcal/mol   ΔE = -24 ± 1 kcal/mol
  C=C(Cl)C(C)=N.CN=C=S   barrier 41 ± 1 kcal/mol   ΔE = -1 ± 1 kcal/mol
  C=N[C@]1(S)N[C@@]1(C)C(=C)Cl   barrier 48 ± 1 kcal/mol   ΔE = +16 ± 1 kcal/mol
  C#CCl.C=N/C(S)=C(/C)N   barrier 62 ± 1 kcal/mol   ΔE = +44 ± 1 kcal/mol
  C#CC(C)(N)C(=S)N=C.Cl   barrier 78 ± 1 kcal/mol   ΔE = +35 ± 1 kcal/mol
Start: FC(Cl)(Br)[SiH2]CS
  F[C@H](Cl)[Si@H](Br)CS   barrier 42 ± 1 kcal/mol   ΔE = -38 ± 1 kcal/mol
  F[C@H](Br)[Si@@H](Cl)CS   barrier 44 ± 1 kcal/mol   ΔE = -40 ± 1 kcal/mol
  F[C@H](Br)[Si@H](Cl)CS   barrier 44 ± 1 kcal/mol   ΔE = -40 ± 1 kcal/mol
  F[C@](Cl)(Br)[Si@@H]1CS1.[H][H]   barrier 57 ± 1 kcal/mol   ΔE = +18 ± 1 kcal/mol
  Br.F/C(Cl)=[SiH]/CS   barrier 60 ± 2 kcal/mol   ΔE = +41 ± 1 kcal/mol
  C1[SiH2]S1.FC(Cl)Br   barrier 67 ± 1 kcal/mol   ΔE = +11 ± 1 kcal/mol
  Cl.F/C(Br)=[SiH]\CS   barrier 73 ± 2 kcal/mol   ΔE = +40 ± 1 kcal/mol
  C=S.FC([SiH3])(Cl)Br   barrier 73 ± 1 kcal/mol   ΔE = +36 ± 1 kcal/mol
  F.SC/[SiH]=C(\Cl)Br   barrier 78 ± 1 kcal/mol   ΔE = +30 ± 1 kcal/mol
Start: CC(=O)CCN(C=O)CC#N
  C=CC(C)=O.N#CC/N=C/O   barrier 51 ± 1 kcal/mol   ΔE = +33 ± 1 kcal/mol
  CC1(O)CCN(C=O)C=C=N1   barrier 56 ± 1 kcal/mol   ΔE = +38 ± 1 kcal/mol
  C=C(O)CCN(C=O)CC#N   barrier 73 ± 1 kcal/mol   ΔE = +13 ± 1 kcal/mol
  C/C(O)=C/CN(C=O)CC#N   barrier 74 ± 1 kcal/mol   ΔE = +8 ± 1 kcal/mol
  CC1=CCN(C=O)CC(=N)O1   barrier 75 ± 1 kcal/mol   ΔE = +12 ± 1 kcal/mol
  CC(=O)CCNCC#N.[C-]#[O+]   barrier 86 ± 1 kcal/mol   ΔE = +14 ± 1 kcal/mol
  C=C=N.CC(=O)CCN=C=O   barrier 88 ± 1 kcal/mol   ΔE = +33 ± 1 kcal/mol
  C=O.CC(=O)C/C=N\CC#N   barrier 94 ± 1 kcal/mol   ΔE = +44 ± 1 kcal/mol
Start: C[C@H](C=O)[C@H](C)SCO
  C=O.C[C@H](S)[C@H](C)C=O   barrier 53 ± 1 kcal/mol   ΔE = +19 ± 1 kcal/mol
  C/C=C(\C)SCO.C=O   barrier 72 ± 1 kcal/mol   ΔE = +28 ± 1 kcal/mol
  C=CC(C)C=O.OCS   barrier 72 ± 1 kcal/mol   ΔE = +24 ± 1 kcal/mol
  C/C(=C/O)C(C)SCO   barrier 74 ± 1 kcal/mol   ΔE = +8 ± 1 kcal/mol
  CC[C@H](C)S[C@@H](O)C=O   barrier 91 ± 1 kcal/mol   ΔE = -2 ± 1 kcal/mol
Start: CC1OCPO1.NC(=C=O)CO
  C[C@H]1OCP([C@](N)(C=O)CO)O1   barrier 26 ± 1 kcal/mol   ΔE = -36 ± 1 kcal/mol
  C[C@H]1OCP([C@@](N)(C=O)CO)O1   barrier 26 ± 1 kcal/mol   ΔE = -37 ± 1 kcal/mol
Start: O=CN(CF)CC1CC1
  C=C1CC1.O/C=N\CF   barrier 85 ± 1 kcal/mol   ΔE = +44 ± 1 kcal/mol
  FCNCC1CC1.[C-]#[O+]   barrier 86 ± 1 kcal/mol   ΔE = +16 ± 1 kcal/mol
  CC1CC1.O=C=NCF   barrier 89 ± 1 kcal/mol   ΔE = +13 ± 1 kcal/mol
  C=O.FC/N=C\C1CC1   barrier 93 ± 1 kcal/mol   ΔE = +42 ± 1 kcal/mol
  O=C[C@H]1C[C@H]1CNCF   barrier 95 ± 1 kcal/mol   ΔE = +12 ± 1 kcal/mol
  O=CN(CF)C1CCC1   barrier 96 ± 1 kcal/mol   ΔE = -3 ± 1 kcal/mol
  C=C1CC1.O=CNCF   barrier 101 ± 1 kcal/mol   ΔE = +32 ± 1 kcal/mol
Start: O[C@H]1C[C@@H]2P[C@]12O
  O=C1[C@@H](O)C[C@@H]1P   barrier 43 ± 1 kcal/mol   ΔE = -14 ± 1 kcal/mol
  OC1=CCC(O)P1   barrier 58 ± 2 kcal/mol   ΔE = -23 ± 1 kcal/mol
  O=C1PCCC1O   barrier 65 ± 1 kcal/mol   ΔE = -37 ± 1 kcal/mol
  O=CCC1P[C-]1[OH2+]   barrier 71 ± 1 kcal/mol   ΔE = +61 ± 1 kcal/mol
Start: CC(=O)On1ccc(=O)cc1
  CC(=O)OC1C=NC=CC1=O   barrier 45 ± 1 kcal/mol   ΔE = -21 ± 1 kcal/mol
  CC(=O)O[C@H]1[C@H]2C(=O)C=CN12   barrier 52 ± 2 kcal/mol   ΔE = -4 ± 1 kcal/mol
  CC(=O)O.O=C1C=C=NC=C1   barrier 60 ± 1 kcal/mol   ΔE = +21 ± 1 kcal/mol
  C=C=O.O=c1ccn(O)cc1   barrier 64 ± 1 kcal/mol   ΔE = +36 ± 1 kcal/mol
Start: CSCN(C=O)CBr
  CSCO/C=N/CBr   barrier 62 ± 1 kcal/mol   ΔE = +20 ± 1 kcal/mol
  C=S.CN(C=O)CBr   barrier 70 ± 1 kcal/mol   ΔE = +27 ± 1 kcal/mol
  OC1CSCN1CBr   barrier 78 ± 1 kcal/mol   ΔE = +3 ± 1 kcal/mol
  C[N+](C=O)(C[S-])CBr   barrier 82 ± 1 kcal/mol   ΔE = +51 ± 1 kcal/mol
  O=CCSCNCBr   barrier 84 ± 1 kcal/mol   ΔE = +14 ± 1 kcal/mol
  C=O.CSC/N=C\Br   barrier 100 ± 1 kcal/mol   ΔE = +39 ± 1 kcal/mol
Start: CN(C)CN(C=O)CC(N)=O
  CN(C)CN(C=O)CC(=N)O   barrier 50 ± 1 kcal/mol   ΔE = +16 ± 1 kcal/mol
  CN(C)CN1CC(=O)NC1O   barrier 60 ± 1 kcal/mol   ΔE = +10 ± 1 kcal/mol
  CN(C)CN(C=O)/C=C(\N)O   barrier 63 ± 1 kcal/mol   ΔE = +23 ± 1 kcal/mol
  N=C=O.[CH2-]/[N+](=C\O)CN(C)C   barrier 75 ± 1 kcal/mol   ΔE = +75 ± 1 kcal/mol
  CN(C)CNCC(N)=O.[C-]#[O+]   barrier 89 ± 1 kcal/mol   ΔE = +17 ± 1 kcal/mol
Start: CN(C=O)CF
  C=NC.O=CF   barrier 53 ± 1 kcal/mol   ΔE = +26 ± 1 kcal/mol
  CO/C=N/CF   barrier 74 ± 1 kcal/mol   ΔE = +17 ± 1 kcal/mol
  C/N=C/OCF   barrier 77 ± 1 kcal/mol   ΔE = +18 ± 1 kcal/mol
  CNCF.[C-]#[O+]   barrier 84 ± 1 kcal/mol   ΔE = +13 ± 1 kcal/mol
  C=NCF.C=O   barrier 92 ± 1 kcal/mol   ΔE = +42 ± 1 kcal/mol
  C/N=C\F.C=O   barrier 93 ± 1 kcal/mol   ΔE = +37 ± 1 kcal/mol
  C=NC=O.CF   barrier 98 ± 1 kcal/mol   ΔE = +35 ± 1 kcal/mol
Start: CCPC(N)(O)C#N
  CCPC(N)=O.[C-]#[NH+]   barrier 37 ± 1 kcal/mol   ΔE = +13 ± 1 kcal/mol
  CCPC(=O)C#N.N   barrier 40 ± 1 kcal/mol   ΔE = +9 ± 1 kcal/mol
  CC[PH](O)=C(N)C#N   barrier 52 ± 1 kcal/mol   ΔE = -3 ± 1 kcal/mol
  CC/P=C(\N)C#N.O   barrier 54 ± 1 kcal/mol   ΔE = +5 ± 1 kcal/mol
  CCPC(=N)C#N.O   barrier 55 ± 1 kcal/mol   ΔE = +10 ± 1 kcal/mol